Easiest reactions found, calculated (electronic energies, gas phase; products apart, ions in contact; closed-shell steps only; machine-learned potential)

reactant: CC(=O)OC(C)C1CC1
product: C=CC1CC1.CC(=O)O
barrier: 50 ± 1 kcal/mol
reaction energy: +18 ± 1 kcal/mol

reactant: CC(=O)OC(C)C1CC1
product: C/C=C/CCOC(C)=O
barrier: 68 ± 1 kcal/mol
reaction energy: -4 ± 1 kcal/mol

reactant: CC(=O)OC(C)C1CC1
product: C/C=C/C(C)OC(C)=O
barrier: 72 ± 2 kcal/mol
reaction energy: -7 ± 1 kcal/mol

reactant: CC(=O)OC(C)C1CC1
product: C=C=O.CC(O)C1CC1
barrier: 76 ± 1 kcal/mol
reaction energy: +40 ± 1 kcal/mol

reactant: CC(=O)OC(C)C1CC1
product: CC(C)=O.O=CC1CC1
barrier: 97 ± 1 kcal/mol
reaction energy: +24 ± 1 kcal/mol

* * *

reactant: CC=C=C(C)/N=C(\N)CC=O
product: C/C=C/C(C)=N\C(=N)CC=O
barrier: 24 ± 1 kcal/mol
reaction energy: -14 ± 1 kcal/mol

* * *

reactant: C=C/C(O)=C(\S)C=C
product: C=CC(=S)/C(O)=C\C
barrier: 29 ± 1 kcal/mol
reaction energy: -2 ± 1 kcal/mol

reactant: C=C/C(O)=C(\S)C=C
product: C=CC(=O)/C(S)=C\C
barrier: 64 ± 2 kcal/mol
reaction energy: -5 ± 1 kcal/mol

* * *

reactant: C[C@H](CCO)[C@@](N)(O)C#N
product: CC(CCO)C(=O)C#N.N
barrier: 42 ± 1 kcal/mol
reaction energy: +10 ± 1 kcal/mol

reactant: C[C@H](CCO)[C@@](N)(O)C#N
product: CC(CCO)C(=N)C#N.O
barrier: 59 ± 1 kcal/mol
reaction energy: +11 ± 1 kcal/mol

reactant: C[C@H](CCO)[C@@](N)(O)C#N
product: C[C-](CCO)C([NH3+])(O)C#N
barrier: 76 ± 1 kcal/mol
reaction energy: +62 ± 1 kcal/mol

* * *

reactant: C[C@]1(Cl)NNCC(=N)[C@@H]1O
product: CC1=NNCC(=N)C1O.Cl
barrier: 35 ± 1 kcal/mol
reaction energy: +10 ± 1 kcal/mol

reactant: C[C@]1(Cl)NNCC(=N)[C@@H]1O
product: C=C(N)[C@H](O)[C@@](C)(Cl)N=N
barrier: 57 ± 1 kcal/mol
reaction energy: +16 ± 1 kcal/mol

reactant: C[C@]1(Cl)NNCC(=N)[C@@H]1O
product: C=C(Cl)NNC/C(N)=C/O
barrier: 60 ± 1 kcal/mol
reaction energy: +24 ± 1 kcal/mol

reactant: C[C@]1(Cl)NNCC(=N)[C@@H]1O
product: C[C@]1(Cl)NN2C[C@]2(N)[C@@H]1O
barrier: 82 ± 1 kcal/mol
reaction energy: +21 ± 1 kcal/mol

reactant: C[C@]1(Cl)NNCC(=N)[C@@H]1O
product: CC(Cl)NNCC(=N)C=O
barrier: 106 ± 1 kcal/mol
reaction energy: +11 ± 1 kcal/mol

* * *

reactant: CC(=O)OCCOC=O
product: C=COC=O.CC(=O)O
barrier: 56 ± 1 kcal/mol
reaction energy: +18 ± 1 kcal/mol

reactant: CC(=O)OCCOC=O
product: C=COC(C)=O.O=CO
barrier: 57 ± 1 kcal/mol
reaction energy: +15 ± 1 kcal/mol

reactant: CC(=O)OCCOC=O
product: C=C(O)OCCOC=O
barrier: 76 ± 1 kcal/mol
reaction energy: +28 ± 1 kcal/mol

reactant: CC(=O)OCCOC=O
product: CCOC(C)=O.O=C=O
barrier: 86 ± 1 kcal/mol
reaction energy: -21 ± 1 kcal/mol

* * *

reactant: C[C@H]1CN[C@H](F)[C@@H]1N
product: C[C@H]1CN[C][C@@H]1N.F
barrier: 38 ± 1 kcal/mol
reaction energy: +46 ± 1 kcal/mol

reactant: C[C@H]1CN[C@H](F)[C@@H]1N
product: C[C@H]1CN=C[C@@H]1N.F
barrier: 40 ± 1 kcal/mol
reaction energy: +14 ± 1 kcal/mol

reactant: C[C@H]1CN[C@H](F)[C@@H]1N
product: CC1=CC(F)NC1.N
barrier: 75 ± 1 kcal/mol
reaction energy: +15 ± 1 kcal/mol

reactant: C[C@H]1CN[C@H](F)[C@@H]1N
product: CC1CNC=C1N.F
barrier: 82 ± 1 kcal/mol
reaction energy: +18 ± 1 kcal/mol

reactant: C[C@H]1CN[C@H](F)[C@@H]1N
product: C[C-]1C[NH2+][C@H](F)[C@@H]1N
barrier: 84 ± 1 kcal/mol
reaction energy: +78 ± 1 kcal/mol

reactant: C[C@H]1CN[C@H](F)[C@@H]1N
product: C[C@@H](CF)[C@@H](N)C=N
barrier: 103 ± 1 kcal/mol
reaction energy: +17 ± 1 kcal/mol

* * *

reactant: C=CC(C)=[OH+]
product: C=C(O)[CH+]C
barrier: 58 ± 1 kcal/mol
reaction energy: +22 ± 1 kcal/mol

reactant: C=CC(C)=[OH+]
product: C=CC(=C)[OH2+]
barrier: 74 ± 1 kcal/mol
reaction energy: +33 ± 1 kcal/mol

reactant: C=CC(C)=[OH+]
product: C=CC1C[OH+]1
barrier: 76 ± 1 kcal/mol
reaction energy: +36 ± 1 kcal/mol

reactant: C=CC(C)=[OH+]
product: CC1=C[CH+]1.O
barrier: 90 ± 1 kcal/mol
reaction energy: +29 ± 1 kcal/mol

* * *

reactant: CC1=C(C)[SiH](ON)CC1=N
product: CC1=C(C)[SiH](N)OCC1=N
barrier: 47 ± 2 kcal/mol
reaction energy: -51 ± 1 kcal/mol

reactant: CC1=C(C)[SiH](ON)CC1=N
product: CC1=C(C)C(=N)C[SiH](N)O1
barrier: 48 ± 2 kcal/mol
reaction energy: -60 ± 1 kcal/mol

reactant: CC1=C(C)[SiH](ON)CC1=N
product: C/C(C#N)=C(\C)[SiH](C)ON
barrier: 92 ± 1 kcal/mol
reaction energy: +4 ± 1 kcal/mol

* * *

reactant: C/C=C/C(F)=C\N=S
product: CC1C=C(F)C=[N+]1[S-]
barrier: 16 ± 2 kcal/mol
reaction energy: -19 ± 2 kcal/mol

reactant: C/C=C/C(F)=C\N=S
product: CC=C=C(F)/C=N\S
barrier: 27 ± 2 kcal/mol
reaction energy: +9 ± 2 kcal/mol

* * *

reactant: COc1ccc(CCOC=O)cc1
product: C=Cc1ccc(OC)cc1.O=CO
barrier: 53 ± 1 kcal/mol
reaction energy: +14 ± 1 kcal/mol

reactant: COc1ccc(CCOC=O)cc1
product: COC1=C[C@H]2O[C@@H]3OCCC2=C[C@H]13
barrier: 76 ± 1 kcal/mol
reaction energy: +67 ± 1 kcal/mol

* * *

reactant: CC(=O)OC(CC(F)(F)F)c1cccs1
product: CC(=O)O.FC(F)(F)/C=C\c1cccs1
barrier: 51 ± 1 kcal/mol
reaction energy: +17 ± 1 kcal/mol

reactant: CC(=O)OC(CC(F)(F)F)c1cccs1
product: C=C=O.OC(CC(F)(F)F)c1cccs1
barrier: 78 ± 1 kcal/mol
reaction energy: +39 ± 1 kcal/mol

reactant: CC(=O)OC(CC(F)(F)F)c1cccs1
product: C[C@]1(O)OC(CC(F)(F)F)=C2SC=C[C@H]21
barrier: 83 ± 1 kcal/mol
reaction energy: +27 ± 1 kcal/mol

reactant: CC(=O)OC(CC(F)(F)F)c1cccs1
product: CC(=O)OC(C#CCC=S)CC(F)(F)F
barrier: 90 ± 1 kcal/mol
reaction energy: +54 ± 1 kcal/mol

reactant: CC(=O)OC(CC(F)(F)F)c1cccs1
product: CC(=O)OC(CC(F)(F)F)c1cc[c-][sH+]1
barrier: 90 ± 1 kcal/mol
reaction energy: +83 ± 1 kcal/mol

reactant: CC(=O)OC(CC(F)(F)F)c1cccs1
product: C[C]O.O=C(CC(F)(F)F)c1cccs1
barrier: 100 ± 1 kcal/mol
reaction energy: +76 ± 1 kcal/mol